[1,4] shift of a group, calculated (gas phase, electronic energies; closed-shell steps only)

(barrier, reaction energy; kcal/mol)
NC=C=NCCl>>[CH2-][N+]#CC(N)Cl  32.6 ± 0.5  14.9 ± 0.4
NN1C[C@@H]2C[C@@H]2C1=O>>[O-]C1=CC2C[NH2+]N1C2  76.3 ± 2.1  46.5 ± 0.6
CC(C)(C)SSC=N>>CC(C)(C)NC=S=S  55.7 ± 2.1  0.6 ± 0.6
CN/C=N\N>>C[NH2+][N-]C=N  62.3 ± 2.0  12.8 ± 0.3